Calculated reactions, lowest barriers found (gas phase, no zero-point energy; products apart; closed-shell steps only; ±0.6 kcal/mol)

{
 "reactant": "C#COB(C)O",
 "reactions_kcal_mol": [
  {
   "product": "C=C=O.CB=O",
   "barrier": 35.3,
   "reaction_energy": 7.0,
   "type": "loss of ketene"
  },
  {
   "product": "CB(O)C=C=O",
   "barrier": 38.4,
   "reaction_energy": -15.1,
   "type": "[1,3] shift of a group"
  }
 ]
}

* * *

{
 "reactant": "O=C=C1NC(F)NO1",
 "reactions_kcal_mol": [
  {
   "product": "F.O=C=C1NC=NO1",
   "barrier": 37.8,
   "reaction_energy": 5.9,
   "type": "loss of hydrogen fluoride"
  },
  {
   "product": "F.O=C=C1N=CNO1",
   "barrier": 39.7,
   "reaction_energy": 7.7,
   "type": "loss of hydrogen fluoride"
  }
 ]
}

* * *

{
 "reactant": "C=C(CC)C(=C)CC(N)N",
 "reactions_kcal_mol": [
  {
   "product": "CCC1=C(CC(N)N)CC1",
   "barrier": 44.7,
   "reaction_energy": 7.1,
   "type": "ring closure (ring of 4)"
  },
  {
   "product": "C=C(CC)C(=C)CC=N.N",
   "barrier": 61.8,
   "reaction_energy": 12.6,
   "type": "loss of ammonia"
  }
 ]
}

* * *

{
 "reactant": "C[C@H](O)NO[C@@H](C)S",
 "reactions_kcal_mol": [
  {
   "product": "CC(O)NO.CC=S",
   "barrier": 45.2,
   "reaction_energy": 18.2
  },
  {
   "product": "CC(S)ON.CC=O",
   "barrier": 48.6,
   "reaction_energy": 17.8,
   "type": "loss of acetaldehyde"
  },
  {
   "product": "C/C=N/OC(C)S.O",
   "barrier": 58.2,
   "reaction_energy": 7.0,
   "type": "loss of water"
  },
  {
   "product": "C/C=N\\OC(C)S.O",
   "barrier": 58.4,
   "reaction_energy": 7.4,
   "type": "loss of water"
  },
  {
   "product": "CC(N)=O.CC(O)S",
   "barrier": 64.9,
   "reaction_energy": -41.3
  },
  {
   "product": "C[C@H](NO)O[C@@H](C)S",
   "barrier": 76.1,
   "reaction_energy": 5.0
  }
 ]
}